Computed reactions, easiest found (gas phase, no zero-point energy; products apart)

CO[SiH](N)CCl

| product | reaction energy (kcal/mol) | barrier (kcal/mol) | kind |
|---|---|---|---|
| CO[SiH](Cl)CN | -6.5 ± 0.4 | 50.5 ± 0.5 |  |
| CO[Si](C)(N)Cl | -46.5 ± 0.4 | 54.7 ± 0.4 |  |
| C[OH+][SiH](N)[CH-]Cl | +70.6 ± 0.4 | 72.2 ± 0.4 | [1,3] hydrogen shift |
| C=O.N[SiH2]CCl | +53.1 ± 0.4 | 75.5 ± 0.4 | loss of formaldehyde |
| CO[Si](=N)CCl.[H][H] | +56.4 ± 0.4 | 78.1 ± 0.4 | loss of hydrogen |

CC[C@]1([C@H](C)SCl)NCSS1

| product | reaction energy (kcal/mol) | barrier (kcal/mol) | kind |
|---|---|---|---|
| CC/C(NCSS)=C(\C)SCl | +7.7 ± 0.8 | 44.1 ± 0.8 |  |
| CCC1(C(C)=S)NCSS1.Cl | +11.5 ± 0.8 | 53.8 ± 0.8 | loss of hydrogen chloride |
| C=CC1(CC)NCSS1.SCl | +27.8 ± 0.8 | 69.5 ± 2.2 |  |